Calculated reaction energies (electronic energies, gas phase; reactants and products apart; from a machine-learned potential, ±0.8 kcal/mol)

Reactant: CC(N)CO.N=C(O)C(N)=O
Product: C[C@@H](N)CO[C@@](N)(O)C(=N)O
Reaction energy: 4.2 kcal/mol

Reactant: CC(N)CO.N=C(O)C(N)=O
Product: C[C@@H](N)CO[C@](N)(O)C(=N)O
Reaction energy: 4.7 kcal/mol

Reactant: CC(N)CO.N=C(O)C(N)=O
Product: CC(N)COC(=O)C(=N)O.N
Reaction energy: 3.9 kcal/mol

Reactant: CC(N)CO.N=C(O)C(N)=O
Product: N=C(O)[C@@](N)(O)C[C@H](N)CO
Reaction energy: 2.7 kcal/mol

Reactant: CC1=CN(C(C)C)ON=C1
Product: CC(=C/N=O)/C=N/C(C)C
Reaction energy: -14.8 kcal/mol

Reactant: CC1=CN(C(C)C)ON=C1
Product: C=CC.CC1C=NON=C1
Reaction energy: 14.2 kcal/mol